Calculated start, saddle point and product (gas phase, no zero-point energy; ±0.03 eV)

CCCC(C)(C#N)CC → C=C.CCCC(C)=C=N (loss of ethylene)

24
reactant, positions in Å
C -2.968 0.483 0.685
C -1.608 0.488 -0.001
C -0.571 -0.245 0.836
C 0.897 -0.156 0.378
C 1.757 -0.934 1.383
C 1.318 1.255 0.422
N 1.643 2.365 0.468
C 1.134 -0.737 -1.036
C 0.905 0.201 -2.215
H -3.321 -0.537 0.844
H -2.913 0.971 1.657
H -3.714 1.006 0.089
H -1.698 0.021 -0.982
H -1.284 1.519 -0.168
H -0.824 -1.309 0.883
H -0.619 0.131 1.861
H 1.585 -0.582 2.398
H 2.815 -0.829 1.152
H 1.494 -1.992 1.332
H 0.500 -1.622 -1.123
H 2.165 -1.091 -1.078
H 1.573 1.059 -2.163
H 1.109 -0.327 -3.145
H -0.114 0.576 -2.259

24
transition state, 2.97 eV above the reactant
C -2.998 0.371 1.015
C -1.611 0.673 0.467
C -0.544 -0.196 1.114
C 0.857 0.016 0.591
C 1.939 -0.779 1.276
C 1.180 1.203 0.019
N 1.424 1.971 -0.873
C 0.797 -0.938 -1.492
C 1.054 -0.052 -2.527
H -3.273 -0.668 0.830
H -3.034 0.537 2.092
H -3.753 1.004 0.553
H -1.596 0.524 -0.616
H -1.365 1.723 0.631
H -0.792 -1.254 0.975
H -0.548 -0.030 2.197
H 1.994 -0.533 2.338
H 2.915 -0.597 0.828
H 1.715 -1.844 1.197
H -0.219 -1.235 -1.269
H 1.570 -1.614 -1.155
H 1.306 1.218 -1.823
H 2.016 -0.092 -3.023
H 0.228 0.307 -3.128

24
product, 2.12 eV relative to the reactant
C -2.980 0.471 1.282
C -1.579 0.767 0.768
C -0.528 -0.104 1.439
C 0.883 0.129 0.965
C 1.985 -0.678 1.594
C 1.145 0.994 0.014
N 1.404 1.877 -0.805
C 0.712 -1.204 -2.323
C 0.952 -0.494 -3.425
H -3.251 -0.570 1.101
H -3.047 0.649 2.356
H -3.722 1.100 0.793
H -1.540 0.609 -0.312
H -1.334 1.817 0.934
H -0.778 -1.161 1.289
H -0.560 0.058 2.522
H 2.020 -0.502 2.671
H 2.957 -0.425 1.176
H 1.813 -1.745 1.443
H -0.286 -1.301 -1.919
H 1.507 -1.707 -1.790
H 1.381 1.532 -1.767
H 1.950 -0.403 -3.830
H 0.155 0.004 -3.958

Changing bonds at start, saddle and product (Å; atoms numbered as listed): C4-C8 1.55, 2.29, 3.55; C9-H22 1.09, 1.47, 2.65; N7-H22 2.94, 1.22, 1.02


C=C(O)C1(Cl)COCN=N1 → N#N.OC1=C(Cl)COCC1 (loss of nitrogen)

17
reactant, positions in Å
C 0.983 0.689 -2.152
C 0.381 -0.356 -1.584
O 0.456 -1.593 -2.127
C -0.458 -0.251 -0.337
Cl -2.186 -0.398 -0.786
C -0.243 0.996 0.486
O -0.899 0.823 1.723
C -0.313 -0.226 2.423
N -0.087 -1.469 1.677
N -0.170 -1.500 0.444
H 1.564 0.554 -3.050
H 0.882 1.680 -1.743
H 0.197 -2.229 -1.447
H -0.674 1.868 0.004
H 0.831 1.149 0.636
H -0.971 -0.486 3.247
H 0.674 0.044 2.818

17
transition state, 1.35 eV above the reactant
C 1.557 0.113 -1.369
C 0.326 -0.434 -1.483
O 0.150 -1.399 -2.421
C -0.788 -0.109 -0.628
Cl -2.352 -0.684 -1.113
C -0.805 1.080 0.238
O -1.012 0.727 1.636
C 0.045 0.290 2.301
N 0.315 -1.550 1.785
N -0.161 -1.841 0.796
H 2.348 -0.230 -2.017
H 1.783 0.869 -0.637
H -0.768 -1.689 -2.401
H -1.645 1.730 0.010
H 0.125 1.643 0.167
H -0.167 0.072 3.334
H 1.015 0.706 2.037

17
product, -2.53 eV relative to the reactant
C 1.410 0.249 -0.209
C 0.262 -0.327 -0.967
O 0.524 -1.383 -1.769
C -0.928 0.237 -0.758
Cl -2.352 -0.334 -1.555
C -1.003 1.372 0.217
O -0.277 1.094 1.404
C 1.003 0.489 1.244
N -0.796 -2.669 1.299
N -1.609 -3.040 0.663
H 2.257 -0.435 -0.240
H 1.723 1.187 -0.673
H -0.300 -1.642 -2.200
H -2.033 1.543 0.522
H -0.626 2.294 -0.242
H 0.975 -0.468 1.767
H 1.739 1.128 1.732

Bond lengths, start to saddle to product (Å; atoms in order): C4-N10 1.50, 2.33, 3.64; C8-N9 1.47, 1.93, 3.63; C1-C8 4.84, 3.97, 1.53


O[C@@H]1NC=N[C@H]1CBr → N/C=N\C(C=O)CBr

15
reactant, positions in Å
O 0.738 1.877 0.810
C 0.614 0.492 0.595
N 1.479 0.013 -0.471
C 0.695 -0.055 -1.606
N -0.573 -0.018 -1.433
C -0.757 0.077 0.029
C -1.212 -1.289 0.504
Br -1.633 -1.273 2.402
H 0.368 2.336 0.050
H 0.850 0.025 1.546
H 2.417 0.370 -0.522
H 1.158 -0.171 -2.576
H -1.511 0.824 0.276
H -0.437 -2.036 0.362
H -2.117 -1.588 -0.010

15
transition state, 2.19 eV above the reactant
O 0.453 1.999 0.784
C 0.420 0.670 0.695
N 1.422 0.540 -0.531
C 0.583 0.170 -1.637
N -0.633 -0.047 -1.376
C -0.847 0.047 0.077
C -1.171 -1.352 0.561
Br -1.641 -1.335 2.444
H 1.392 1.674 -0.280
H 0.821 0.087 1.536
H 2.299 0.039 -0.439
H 0.999 0.155 -2.635
H -1.681 0.722 0.266
H -0.318 -2.019 0.462
H -2.020 -1.764 0.029

15
product, 0.32 eV relative to the reactant
O 1.102 1.124 1.478
C 0.483 0.092 1.346
N 1.279 1.226 -1.417
C 0.970 -0.092 -1.573
N 0.173 -0.807 -0.867
C -0.517 -0.135 0.231
C -1.632 -1.056 0.672
Br -2.565 -0.296 2.199
H 1.170 1.648 -0.507
H 0.676 -0.772 2.005
H 2.021 1.590 -1.983
H 1.433 -0.567 -2.431
H -0.918 0.839 -0.069
H -1.238 -2.017 0.988
H -2.362 -1.195 -0.116

Bond lengths, start to saddle to product (Å; atoms in order): O1-H9 0.96, 1.46, 2.05; C2-N3 1.45, 1.59, 3.09; N3-H9 2.63, 1.16, 1.01